Easiest reactions found, calculated (gas phase, no zero-point energy; reactants and products apart; closed-shell steps only)

Reactions of C/C=C(\O)C(CO)CCl
- C=O.CC/C(O)=C/CCl: ΔE 19.0 ± 0.6 kcal/mol; barrier 40.8 ± 0.6 kcal/mol
- C=C(CO)/C(O)=C/C.Cl: ΔE 16.6 ± 0.6 kcal/mol; barrier 59.5 ± 0.6 kcal/mol
- CC[C@@]1(O)OC[C@H]1CCl: ΔE 2.7 ± 0.6 kcal/mol; barrier 62.4 ± 0.6 kcal/mol
- C=CC(=O)C(CO)CCl.[H][H]: ΔE 27.3 ± 0.6 kcal/mol; barrier 64.4 ± 0.6 kcal/mol
- CCC(=O)C(CO)CCl: ΔE -8.4 ± 0.6 kcal/mol; barrier 64.4 ± 0.7 kcal/mol
- C=C(CCl)/C(O)=C/C.O: ΔE 10.3 ± 0.6 kcal/mol; barrier 72.0 ± 0.6 kcal/mol
- C/C=C(\O)C(Cl)CCO: ΔE 0.3 ± 0.6 kcal/mol; barrier 73.7 ± 0.7 kcal/mol
- C/C=C(\O)CCCl.C=O: ΔE 20.0 ± 0.6 kcal/mol; barrier 93.0 ± 0.6 kcal/mol
- CC=C=O.OCCCCl: ΔE 19.2 ± 0.6 kcal/mol; barrier 95.8 ± 0.6 kcal/mol


Reactions of C/C=C(/S)O[C@@]1(N)C[C@H]1Cl
- CC=C=S.N[C@]1(O)C[C@H]1Cl: ΔE 16.4 ± 0.7 kcal/mol; barrier 40.4 ± 0.7 kcal/mol
- CCC(=O)S.N=C1CC1Cl: ΔE 8.9 ± 0.7 kcal/mol; barrier 43.3 ± 0.7 kcal/mol
- C=C(N)[C@@H](Cl)[C@H](C)C(=O)S: ΔE -36.7 ± 0.7 kcal/mol; barrier 59.8 ± 0.8 kcal/mol


Reactions of C/C(N)=C/C=N.C=CC[SiH3]
- CC(=N)C(C=N)CCC[SiH3]: ΔE -13.6 ± 0.7 kcal/mol; barrier 45.9 ± 0.7 kcal/mol


Reactions of NC[C@@H]1[C@@H]2[C@@H](Cc3ccccc3)[C@H]12
- NCC1=CC(Cc2ccccc2)C1: ΔE -18.2 ± 0.9 kcal/mol; barrier 61.6 ± 0.9 kcal/mol


Reactions of NC(F)(CS)NO
- F.N/C(CS)=N/O: ΔE 3.5 ± 0.5 kcal/mol; barrier 33.8 ± 0.5 kcal/mol
- F.N=C(CS)NO: ΔE 10.5 ± 0.5 kcal/mol; barrier 34.4 ± 0.5 kcal/mol
- NC(S)(CF)NO: ΔE 8.7 ± 0.5 kcal/mol; barrier 53.4 ± 0.5 kcal/mol
- N.O/N=C(\F)CS: ΔE 13.3 ± 0.5 kcal/mol; barrier 59.7 ± 0.5 kcal/mol
- C=S.NC(F)NO: ΔE 28.5 ± 0.5 kcal/mol; barrier 110.0 ± 0.5 kcal/mol


Reactions of COP1CC1(C)C
- C=C(C)CPOC: ΔE 4.8 ± 0.5 kcal/mol; barrier 49.7 ± 0.5 kcal/mol
- C=O.CC1(C)CP1: ΔE 27.8 ± 0.5 kcal/mol; barrier 80.7 ± 0.5 kcal/mol
- CC1(C)CCOP1: ΔE -15.2 ± 0.5 kcal/mol; barrier 94.9 ± 2.1 kcal/mol


Reactions of C=C(N)OC(C)(NN)C(C)=O
- CC(=O)/C(C)=N/N.CC(N)=O: ΔE -24.5 ± 0.8 kcal/mol; barrier 19.9 ± 0.8 kcal/mol


Reactions of BC(O)=C=NC.F[C@@]1(Cl)[C@@H]2CN21
- CN=C=C(O)BCC/N=C(/F)Cl: ΔE -63.1 ± 0.8 kcal/mol; barrier 19.6 ± 0.8 kcal/mol